Isomers by computed energy, kcal/mol (gas phase, no zero-point energy; best shapes found; machine-learned potential, ±0.5 kcal/mol)

isomer,energy
CCC(C)(C)c1ccco1,0.0
C=C=CC(=O)C(C)(C)CC,28.7
CCC(C)(C)C=C=CC=O,30.0

isomer,energy
C=C1CC(Br)C(C)=C1C,0.0
C=C=C(C)C(C)(Br)C=C,39.8
C#C[C@@]1(C)[C@H](C)[C@]1(C)Br,46.5